Computed barriers and reaction energies (gas phase, electronic energies; machine-learned potential, ±0.4 kcal/mol)

CC(C=O)C1=C[CH2:1][CH2:2]1>>CC(C=O)C(C=[CH2:1])=[CH2:2]
broken C1–C2
reaction energy -8.6 kcal/mol, barrier 38.2 kcal/mol

CC([CH:1]=[O:2])[C:3]1=C[CH2:4]C1>>C[C@@H]1[C@@H:1]([OH:2])[C@@:3]12C=[CH:4]C2
broken C4–H5; formed C1–C3, O2–H5
reaction energy +21.2 kcal/mol, barrier 66.0 kcal/mol